Easiest calculated reactions found for COC1=CCC1, by partner (gas phase, no zero-point energy; relative to separate molecules; machine-learned potential)

nitrone: CO[C@]12CC[C@H]1CN(C)O2, barrier 0.70 ± 0.03 eV, ΔE -1.63 ± 0.03 eV
phosphaethene: COC1=CCC1CP, barrier 0.73 ± 0.02 eV, ΔE -1.11 ± 0.02 eV
cyclopentadiene: CO[C@]12CC[C@H]1[C@H]1C=C[C@@H]2C1, barrier 1.02 ± 0.02 eV, ΔE -1.09 ± 0.02 eV
hydrogen cyanide: COC1=CCC1C=N, barrier 1.50 ± 0.02 eV, ΔE -0.40 ± 0.02 eV
methanethiol: COC1(SC)CCC1, barrier 1.54 ± 0.02 eV, ΔE -1.11 ± 0.02 eV
phosphine: COC1(P)CCC1, barrier 1.83 ± 0.02 eV, ΔE -0.96 ± 0.02 eV
pyrrole: COC1(C2C=CN=C2)CCC1, barrier 1.88 ± 0.03 eV, ΔE -0.29 ± 0.03 eV
methanol: COC1(OC)CCC1, barrier 1.97 ± 0.01 eV, ΔE -1.05 ± 0.01 eV
water: COC1(O)CCC1, barrier 2.08 ± 0.01 eV, ΔE -0.88 ± 0.01 eV